Calculated reaction path (gas phase, electronic energies; ±0.7 kcal/mol)

C[C@@H]1[C@@H](C)OC[C@@]1(N)SN → C=C[C@@H](C)[C@@](N)(CO)SN

Reactant (Å):
C 1.381 -2.232 1.350
C 0.599 -1.439 0.334
O -0.790 -1.731 0.495
C -1.560 -0.596 0.116
C -0.575 0.519 -0.262
N -0.366 0.496 -1.696
S -1.050 2.159 0.407
N -2.424 2.609 -0.460
C 0.696 0.075 0.476
C 1.992 0.675 -0.036
H 2.449 -2.046 1.236
H 1.205 -3.297 1.215
H 1.080 -1.956 2.361
H 0.910 -1.713 -0.681
H -2.180 -0.300 0.962
H -2.203 -0.853 -0.729
H -1.246 0.581 -2.186
H 0.226 1.263 -1.987
H -2.258 2.754 -1.445
H -3.226 2.017 -0.303
H 0.563 0.321 1.535
H 1.967 1.764 0.011
H 2.178 0.373 -1.065
H 2.832 0.336 0.569

Transition state (Å), 68.0 kcal/mol above it:
C 1.171 -2.164 1.538
C 0.992 -1.427 0.341
O -0.863 -1.804 0.238
C -1.452 -0.533 0.387
C -0.477 0.466 -0.244
N -0.469 0.295 -1.677
S -0.831 2.189 0.311
N -2.252 2.617 -0.490
C 0.883 0.077 0.359
C 2.083 0.693 -0.354
H 1.357 -1.607 2.446
H 1.610 -3.150 1.478
H -0.213 -2.207 1.241
H 1.220 -1.869 -0.621
H -1.583 -0.277 1.442
H -2.430 -0.497 -0.102
H -1.410 0.272 -2.047
H 0.036 1.042 -2.134
H -2.157 2.650 -1.494
H -3.057 2.074 -0.215
H 0.879 0.401 1.404
H 2.017 1.780 -0.349
H 2.136 0.347 -1.386
H 3.008 0.405 0.145

Product (Å), at 13.6 kcal/mol:
C 1.458 -2.061 1.570
C 1.313 -1.328 0.464
O -1.624 -1.805 0.033
C -1.505 -0.482 0.512
C -0.425 0.360 -0.180
N -0.404 0.063 -1.591
S -0.828 2.131 0.216
N -2.225 2.471 -0.658
C 0.972 0.134 0.445
C 2.077 0.891 -0.294
H 1.323 -1.627 2.553
H 1.724 -3.107 1.522
H -0.807 -2.263 0.247
H 1.458 -1.785 -0.509
H -1.322 -0.453 1.590
H -2.479 -0.030 0.330
H -1.311 -0.218 -1.932
H -0.052 0.835 -2.139
H -2.104 2.391 -1.657
H -3.043 1.968 -0.350
H 0.923 0.487 1.481
H 1.869 1.956 -0.346
H 2.181 0.504 -1.308
H 3.028 0.746 0.216

Changing bonds at start, saddle and product (Å; atoms numbered as listed): C1-H13 1.09, 1.42, 2.63; C2-O3 1.43, 1.90, 3.01; O3-H13 2.65, 1.26, 0.96